Isomers by computed energy, eV (gas phase, no zero-point energy; best shapes found; machine-learned potential, ±0.03 eV)

| isomer | energy |
|---|---|
| CC(O)/C(=C/O)NC=S | 0.00 |
| C[C@@H]1O[C@@H](S)N/C1=C\O | 0.19 |
| CC(O)C(=C/O)/N=C/S | 0.20 |
| CC(OC=S)/C(N)=C/O | 0.26 |
| C[C@@H]1O[C@@H]([S-])[NH+]=C1CO | 0.99 |
| C[C@@H]1O[C@@H]([S-])[NH2+]/C1=C\O | 1.21 |

| isomer | energy |
|---|---|
| C=C(/C=C/S(C)(=O)=O)P(C)C | 0.00 |
| C=C(/C=C\S(C)(=O)=O)P(C)C | 0.25 |
| CP(C)C1=CC(S(C)(=O)=O)C1 | 0.26 |
| CP(C)[C@]12C[C@@]1(S(C)(=O)=O)C2 | 0.86 |
| CP(C)C1=COS(C)(=O)=CC1 | 1.72 |
| C=S(=O)(O)C1C=C(P(C)C)C1 | 2.26 |
| CP(C)C1=CC(=S(C)(=O)O)C1 | 2.41 |